CSC(=O)CCF with 6 partners: lowest computed barriers found (electronic energies, gas phase; reactants and products apart; ±3 kJ/mol)

barrier and reaction energy in kJ/mol
phosphine → CSC(O)(P)CCF   213   -3
hydrogen sulfide → CS.O=C(S)CCF   166   +23
methanol → COC(=O)CCF.CS   153   -24
ethanol → CCOC(=O)CCF.CS   154   -24
cyclopentadiene → CS[C@]1(CCF)O[C@H]2C=C[C@@H]1C2   136   +4
dimethylborane → CSC(CCF)OB(C)C   42   -183